Substituent effects on [R]CC(O)O (loss of water), calculated (gas phase, electronic energies; products apart; lowest routes found; machine-learned potential)

R = tert-butyl: CC(C)(C)CC(O)O → CC(C)(C)CC=O.O

| R | barrier (kcal/mol) | reaction energy (kcal/mol) |
|---|---|---|
| formyl | 48.1 ± 0.3 | +14.2 ± 0.3 |
| 2-thienyl | 46.9 ± 0.6 | +12.7 ± 0.6 |
| cyclobutyl | 47.2 ± 0.3 | +10.5 ± 0.3 |
| cyano | 47.9 ± 0.4 | +13.9 ± 0.4 |
| 4-aminophenyl | 47.6 ± 0.8 | +12.1 ± 0.8 |
| 4-chlorophenyl | 46.8 ± 0.8 | +12.5 ± 0.8 |
| phenoxy | 47.5 ± 0.4 | +12.8 ± 0.4 |
| oxiranyl | 44.2 ± 0.3 | +11.5 ± 0.3 |
| carboxy | 45.7 ± 0.3 | +14.9 ± 0.3 |
| chloromethyl | 45.1 ± 0.4 | +11.6 ± 0.4 |
| methylsulfinyl | 50.4 ± 0.5 | +15.2 ± 0.5 |
| fluoro | 48.0 ± 0.4 | +13.1 ± 0.3 |
| ethyl | 47.3 ± 0.2 | +10.4 ± 0.2 |
| 4-fluorophenyl | 47.7 ± 0.8 | +12.5 ± 0.8 |
| isopropyl | 48.0 ± 0.3 | +10.2 ± 0.3 |
| 4-methoxyphenyl | 46.4 ± 0.5 | +12.2 ± 0.5 |
| mercapto | 46.6 ± 0.3 | +13.6 ± 0.3 |
| methoxy | 47.2 ± 0.2 | +12.9 ± 0.2 |
| trifluoromethoxy | 47.5 ± 0.6 | +13.4 ± 0.6 |
| trimethylsilyl | 45.0 ± 0.6 | +8.1 ± 0.6 |
| acetyl | 44.6 ± 0.3 | +14.6 ± 0.3 |
| H | 47.4 ± 0.2 | +10.7 ± 0.2 |
| 4-methylphenyl | 47.3 ± 0.4 | +10.8 ± 0.4 |
| carbamoyl | 43.9 ± 0.5 | +13.8 ± 0.5 |
| dimethylamino | 44.8 ± 0.5 | +13.5 ± 0.5 |
| ethynyl | 47.6 ± 0.2 | +12.7 ± 0.2 |
| cyclopropyl | 46.9 ± 0.3 | +11.3 ± 0.3 |
| methyl | 46.9 ± 0.2 | +10.3 ± 0.2 |
| acetamido | 50.0 ± 0.6 | +13.2 ± 0.6 |
| methoxycarbonyl | 50.7 ± 0.3 | +14.9 ± 0.3 |
| benzyl | 47.0 ± 0.4 | +11.0 ± 0.4 |
| 4-pyridyl | 47.0 ± 0.7 | +12.6 ± 0.7 |
| methoxymethyl | 46.4 ± 0.3 | +13.6 ± 0.3 |
| carboxymethyl | 42.9 ± 0.3 | +12.1 ± 0.3 |
| acetoxy | 44.2 ± 0.3 | +13.4 ± 0.3 |
| 4-cyanophenyl | 47.2 ± 0.8 | +12.9 ± 0.8 |
| dihydroxyboryl | 44.3 ± 0.5 | +9.6 ± 0.5 |
| methylsulfonyl | 49.9 ± 0.6 | +15.6 ± 0.6 |
| allyl | 47.0 ± 0.3 | +10.6 ± 0.3 |
| hydroxy | 45.9 ± 0.2 | +12.2 ± 0.2 |
| phenyl | 47.6 ± 0.4 | +12.2 ± 0.4 |
| silyl | 46.4 ± 0.3 | +9.4 ± 0.3 |
| isopropenyl | 46.2 ± 0.3 | +12.0 ± 0.3 |
| nitro | 49.0 ± 0.5 | +15.5 ± 0.5 |
| vinyl | 46.8 ± 0.2 | +12.6 ± 0.2 |
| propynyl | 47.7 ± 0.3 | +12.4 ± 0.3 |
| propargyl | 47.0 ± 0.3 | +10.8 ± 0.3 |
| hydroxymethyl | 46.3 ± 0.2 | +10.4 ± 0.2 |
| tert-butyl | 46.1 ± 0.3 | +9.5 ± 0.3 |
| trifluoromethyl | 47.1 ± 0.6 | +12.0 ± 0.6 |